Loss of ethane, calculated (gas phase, no zero-point energy; products apart; closed-shell steps only; machine-learned potential)

barrier, reaction energy in kJ/mol
CCC(C)/C(F)=C(/C)O | C/C=C(\F)C(C)=O.CC | 266 ± 3 | +33 ± 3
C=C1COCC1COCC | C=C1COCC1C=O.CC | 382 ± 9 | +19 ± 2
CCC(CC=O)(NF)O[SiH3] | CC.O=CC/C(=N/F)O[SiH3] | 405 ± 3 | +40 ± 3
CCC1C=NCC1(C)C | CC.CC1(C)C=CN=C1 | 316 ± 3 | +85 ± 3
CCC(C)(CCO)OCN | C/C(=C\CO)OCN.CC | 483 ± 3 | +77 ± 3
COC1(C)CCCCN1 | CC.O=C1CCCCN1 | 490 ± 9 | -52 ± 3